Calculated reactions, lowest barriers found (gas phase, electronic energies; products apart)

Reactions of CC(=O)NC1CC(=O)N1

| product | barrier (kcal/mol) | reaction energy (kcal/mol) | kind |
|---|---|---|---|
| C=CNC(C)=O.N=C=O | 40 ± 1 | 10 ± 1 | retro-[2+2] cycloaddition |
| C/C(O)=N\C1CC(=O)N1 | 46 ± 1 | 13 ± 1 | [1,3] hydrogen shift |
| CC(=N)O.O=C1C=CN1 | 60 ± 1 | 50 ± 1 |  |
| CC(=O)NC1CC(O)=N1 | 64 ± 1 | 16 ± 1 | [1,3] hydrogen shift |
| CC(N)=O.O=C1CC=N1 | 69 ± 1 | 34 ± 1 |  |
| CC(=O)NC(N)C=C=O | 81 ± 1 | 15 ± 1 |  |
| CC(=O)NC(C)N=C=O | 103 ± 1 | -7 ± 1 |  |

Reactions of O=C1NCC1C(F)(F)F

| product | barrier (kcal/mol) | reaction energy (kcal/mol) | kind |
|---|---|---|---|
| C=CC(F)(F)F.N=C=O | 54 ± 1 | 10 ± 1 | retro-[2+2] cycloaddition |
| C=N.O=C=CC(F)(F)F | 55 ± 1 | 39 ± 1 | retro-[2+2] cycloaddition |
| OC1=NCC1C(F)(F)F | 65 ± 1 | 15 ± 1 | [1,3] hydrogen shift |
| O=C(F)NCC=C(F)F | 73 ± 1 | 4 ± 1 |  |
| F.O=C1NCC1=C(F)F | 76 ± 1 | 34 ± 1 | loss of hydrogen fluoride |
| NCC(=C=O)C(F)(F)F | 81 ± 1 | 16 ± 1 |  |
| OC1=C(C(F)(F)F)CN1 | 86 ± 1 | 28 ± 1 | [1,3] hydrogen shift |
| O=CN1CC1C(F)(F)F | 99 ± 2 | 22 ± 1 |  |

Reactions of C=C/C(COC)=N\C

| product | barrier (kcal/mol) | reaction energy (kcal/mol) | kind |
|---|---|---|---|
| C=N/C(=C\C)COC | 37 ± 1 | -1 ± 1 | [1,5] hydrogen shift |
| C=CC(=C)NC.C=O | 52 ± 1 | 8 ± 1 | loss of formaldehyde |
| C=NC1(COC)CC1 | 63 ± 1 | 9 ± 1 |  |
| C/N=C1/COCC1C | 81 ± 1 | -20 ± 1 |  |

Reactions of C=C(CCC)CC(S)Cl

| product | barrier (kcal/mol) | reaction energy (kcal/mol) | kind |
|---|---|---|---|
| C=C(CC=S)CCC.Cl | 41 ± 1 | 16 ± 1 | loss of hydrogen chloride |
| CCC[C@]1(C)C[C@@H](Cl)S1 | 45 ± 2 | -7 ± 1 |  |
| C=C(/C=C/S)CCC.Cl | 48 ± 1 | 13 ± 1 | loss of hydrogen chloride |
| CCC[C@]1(C)C[C@H](Cl)S1 | 52 ± 2 | -6 ± 1 |  |
| CCC[C@H]1CS[C@H](Cl)C1 | 59 ± 2 | -19 ± 1 |  |
| C=C.C=C(C)CC(S)Cl | 60 ± 1 | 26 ± 1 | loss of ethylene |
| CCC[C@H]1CS[C@@H](Cl)C1 | 62 ± 1 | -18 ± 1 |  |
| C=C(/C=C/Cl)CCC.S | 73 ± 2 | 17 ± 1 | loss of hydrogen sulfide |
| C[C@H]1C[C@@]1(C)C[C@H](S)Cl | 80 ± 2 | 7 ± 1 |  |
| C=C(C)CCC.S=CCl | 80 ± 1 | 21 ± 1 |  |

Reactions of C=C[C@]1(C)C[C@@]1(N)CC

| product | barrier (kcal/mol) | reaction energy (kcal/mol) | kind |
|---|---|---|---|
| C/C=C(\C)CC(=N)CC | 46 ± 1 | -16 ± 1 |  |
| C=C=C(C)C(C)(N)CC | 64 ± 2 | 3 ± 1 |  |

Reactions of C/C(=C(\N)C=O)C(C)N

| product | barrier (kcal/mol) | reaction energy (kcal/mol) | kind |
|---|---|---|---|
| C[C@H](N)[C@]1(C)C(=N)[C@H]1O | 47 ± 1 | 35 ± 1 |  |
| CC1=C(N)[C@H](O)N[C@H]1C | 59 ± 1 | -6 ± 1 |  |
| C/C(=C1\N[C@H]1O)[C@H](C)N | 64 ± 1 | 34 ± 1 |  |
| C[C@]1(/C(N)=C\O)C[C@@H]1N | 67 ± 1 | 23 ± 1 |  |
| C/C(=C\N)C(C)NC=O | 73 ± 1 | -10 ± 1 |  |
| C/C=C(\N)C=O.CC=N | 87 ± 1 | 17 ± 1 |  |

Reactions of C=CCC1CNC1=O

| product | barrier (kcal/mol) | reaction energy (kcal/mol) | kind |
|---|---|---|---|
| C=CCC=C.N=C=O | 55 ± 1 | 11 ± 1 | retro-[2+2] cycloaddition |
| C=CCC1CN=C1O | 64 ± 1 | 16 ± 1 | [1,3] hydrogen shift |
| C=CC/C=C(\[O-])[NH+]=C | 65 ± 2 | 35 ± 1 | ring opening |
| C=CCC=C=O.C=N | 67 ± 1 | 40 ± 1 | retro-[2+2] cycloaddition |
| C=CCOC1=CCN1 | 68 ± 1 | 42 ± 1 | [3,3] sigmatropic shift |
| C1COC2=NCC2C1 | 70 ± 1 | 14 ± 1 |  |
| O=C1C[C@H]2C[C@@H]1CN2 | 70 ± 1 | -12 ± 1 |  |
| O=C1C2CCCN1C2 | 89 ± 1 | 5 ± 1 |  |
| C=CCC1CN1C=O | 97 ± 1 | 21 ± 1 |  |

Reactions of N[C@H]1C[C@@H](CCl)O1

| product | barrier (kcal/mol) | reaction energy (kcal/mol) | kind |
|---|---|---|---|
| C=CN.O=CCCl | 39 ± 1 | 15 ± 1 | retro-[2+2] cycloaddition |
| C=CCCl.NC=O | 54 ± 1 | -3 ± 1 | retro-[2+2] cycloaddition |
| N[C@H]1C[C@@H](Cl)CO1 | 57 ± 1 | -14 ± 1 |  |
| N=CCC(O)CCl | 59 ± 1 | -6 ± 1 |  |
| N[C@H]1CC[C@@H](Cl)O1 | 70 ± 1 | -20 ± 1 |  |
| C=C1CC(N)O1.Cl | 71 ± 1 | 15 ± 1 | loss of hydrogen chloride |